Calculated reactions (gas phase, no zero-point energy; products apart; ±0.03 eV)

reactant: C=C1NC2=C[NH:1][CH:2]12
product: C=C1NC(C=[NH:1])=[CH:2]1
bonds: broken N1–C2
barrier: 0.89 eV
reaction energy: -1.95 eV

reactant: C1=[C:3]2N[C:2](=[CH2:1])C2[NH:4]1
product: C1=[N:4][C@H]2[C@@:2]3([CH3:1])N[C@@:3]123
bonds: broken N4–H5; formed C1–H5, C2–C3
barrier: 2.43 eV
reaction energy: +0.88 eV

reactant: C[C@H]1[C@H](O)[C@@H]([C@@H:1]([NH2:2])[OH:3])[C@@H]1C=O
product: C[C@H]1[C@H](O)[C@@H]([CH:1]=[O:3])[C@@H]1C=O.[NH3:2]
bonds: broken C1–N2, O3–H4; formed N2–H4
barrier: 1.83 eV
reaction energy: +0.54 eV

reactant: N[C@@H](O)[C@@H]1[C@@H](O)[C@H:2]([CH3:1])[C@H:3]1C=[O:4]
product: N[C@@H](O)[C@H]([C@@H](O)[CH:2]=[CH2:1])/[CH:3]=C/[OH:4]
bonds: broken C1–H5, C2–C3; formed O4–H5
barrier: 2.37 eV
reaction energy: +0.49 eV

reactant: C[C@H]1[C@H](O)[C@@H]([C@H](O)[NH2:1])[C@@H]1[CH:2]=[O:3]
product: C[C@H]1[C@H](O)[C@@H]2[C@@H]1[C@@H:2]([OH:3])[NH:1][C@H]2O
bonds: broken N1–H4; formed N1–C2, O3–H4
barrier: 2.43 eV
reaction energy: +0.81 eV

reactant: C[C@H]1[C@H](O)[C@@H:1]([C@@H:2](N)O)[C@@H:3]1C=[O:4]
product: C[C@@H]([C@H](O)/[CH:1]=[C:2](/N)O)/[CH:3]=C/[OH:4]
bonds: broken C1–C3, C2–H5; formed O4–H5
barrier: 2.64 eV
reaction energy: +0.26 eV